Retro-[2+2] cycloaddition: 6 computed examples (electronic energies, gas phase; products apart; closed-shell steps only)

(barrier, reaction energy; kcal/mol)
- CC[C@]1(C)[C@H](CN)CN1C → C=NC.CC/C(C)=C\CN: 62.2 ± 2.1, +15.9 ± 0.7
- C[C@]1(C=O)N[C@H](S)C1=S → CC(=N)C=O.S=C=CS: 45.2 ± 2.1, +17.5 ± 0.6
- Cl/C=C(\Br)P1CCO1 → C=C.O=P/C(Br)=C/Cl: 40.0 ± 0.6, +14.9 ± 0.6
- CC[C@]1(SN)OC[C@]1(Cl)CO → C=O.CC/C(SN)=C(/Cl)CO: 53.6 ± 0.8, +13.9 ± 0.8
- C[C@]1(CF)C[C@](O)(C=C=N)N1 → C=C(C)CF.N=C=CC(=N)O: 68.0 ± 2.2, +4.3 ± 0.8
- C[C@H]1CS[C@@H]1C(=O)Cl → C=CC.O=C(Cl)C=S: 62.5 ± 2.1, +33.5 ± 0.6